Calculated reaction energies (electronic energies, gas phase; reactants and products apart; closed-shell steps only; ±3 kJ/mol)

**C=CN(C)CC(C)(S)N=O**

| product | reaction energy (kJ/mol) | kind |
|---|---|---|
| C=CN(C)CC(C)([S-])[NH+]=O | +44 | [1,3] hydrogen shift |
| C[C@H]1S[C@@](C)(N=O)CN1C | -72 |  |
| C=CN(C)CC1(C)SN1O | +18 |  |
| C/C=[N+](/C)[CH-]C(C)(S)N=O | +113 | [1,4] hydrogen shift |
| CN1CCSC(C)(N=O)C1 | -67 |  |
| C=CN(C)CC(C)=S.N=O | +101 |  |

* * *

**C=CC(CC)OC(C)=N**

| product | reaction energy (kJ/mol) | kind |
|---|---|---|
| CC/C=C/CNC(C)=O | -64 | [3,3] sigmatropic shift |
| CC[C@H]1OC(C)=N[C@@H]1C | -82 |  |
| CC[C@H]1OC(C)=N[C@H]1C | -75 |  |
| C=CC(O)CC.CC#N | +42 |  |
| C=C1N[C@H](C)[C@H](CC)O1 | -16 |  |
| C=C/C=C/C.CC(=N)O | +43 |  |
| C=C=N.C=CC(O)CC | +159 |  |
| CC(=N)OC1CCCC1 | -67 |  |

* * *

**CN(C)C12N=S1O2.ClC1=CCN1**

| product | reaction energy (kJ/mol) | kind |
|---|---|---|
| CNC.ClC1=CCN1C12N=S1O2 | +26 |  |

* * *

**C=N[C@H](C)O[C@@H](C)CNC**

| product | reaction energy (kJ/mol) | kind |
|---|---|---|
| C/C=N/C.CNCC(C)=O | +3 |  |
| C=CCNC.C=NC(C)O | +75 |  |
| CNCC(C)CNC(C)=O | -154 |  |
| C/C=N\CC.CNCC=O | +43 |  |
| C=NC(C)OC(C)(C)NC | -29 |  |

* * *

**CC1=C(Br)S[C@H]2C[C@]1(F)O2**

| product | reaction energy (kJ/mol) | kind |
|---|---|---|
| C/C(C(=S)Br)=C(\F)CC=O | -2 |  |
| C=CS/C(Br)=C(/C)C(=O)F | -30 |  |
| C=CO/C(F)=C(/C)C(=S)Br | +64 |  |

* * *

**CC(S)/C=C/CON**

| product | reaction energy (kJ/mol) | kind |
|---|---|---|
| C=CCC(C)S.N=O | +101 |  |